Computed reactions and their energies (gas phase, no zero-point energy; relative to separate molecules; from a machine-learned potential, ±0.6 kcal/mol)

reaction, reaction energy (kcal/mol)
CN(C)/C=C\F.CNC >> CN(C)C(CF)N(C)C  -19.0